Calculated reactions, lowest barriers found (gas phase, no zero-point energy; relative to the pair in contact; products in contact; closed-shell steps only)

O=C1C=C(Oc2ccccc2)C(=O)O1.O=[N+]=O

| product | barrier (kcal/mol) | reaction energy (kcal/mol) |
|---|---|---|
| O=C1C=C(O[C@@]23C=C[C@@H](C=C2)O[N+]3=O)C(=O)O1 | 16 ± 1 | +6 ± 1 |


C[C+](C)C.O=C1C=C([SiH3])C(=O)O1

| product | barrier (kcal/mol) | reaction energy (kcal/mol) |
|---|---|---|
| COC1([C+](C)C)C=C([SiH3])C(=O)O1 | 117 ± 1 | +30 ± 1 |


O=C1C=C(C2CO2)C(=O)O1.[Br-]

| product | barrier (kcal/mol) | reaction energy (kcal/mol) |
|---|---|---|
| O=C1C=C(C([O-])CBr)C(=O)O1 | 17 ± 1 | +10 ± 1 |
| O=C1C=C(C(Br)C[O-])C(=O)O1 | 18 ± 1 | +17 ± 1 |
| O=C1OC([O-])=C[C@]12CO[C@H]2Br | 46 ± 1 | +15 ± 1 |
| O=C1OC([O-])=C/C1=C\OCBr | 46 ± 1 | +7 ± 1 |
| C=CC1=CC(=O)OC1=O.[O-]Br | 61 ± 1 | +44 ± 1 |
| O=C(Br)OC(=O)C=C=CC[O-] | 71 ± 1 | +64 ± 1 |


O=C1C=C(C2CCC2)C(=O)O1.[Cl-]

| product | barrier (kcal/mol) | reaction energy (kcal/mol) |
|---|---|---|
| O=C1OC([O-])=C/C1=C/CCCCl | 55 ± 2 | +7 ± 1 |
| [CH2-]CC(CCl)C1=CC(=O)OC1=O | 66 ± 2 | +49 ± 2 |
| C=C[C@H]1C[C@]12C=C([O-])OC2=O.Cl | 88 ± 2 | +32 ± 1 |


C=C[O-].O=C1C=C(Cc2ccccc2)C(=O)O1

| product | barrier (kcal/mol) | reaction energy (kcal/mol) |
|---|---|---|
| C=COC1(Cc2ccccc2)C=C([O-])OC1=O | 5 ± 1 | -3 ± 1 |


O=C1C=C(CO)C(=O)O1.[Cl-]

| product | barrier (kcal/mol) | reaction energy (kcal/mol) |
|---|---|---|
| Cl.O=C1OC([O-])=C/C1=C\O | 28 ± 1 | +26 ± 1 |


Nc1ccc(C2=CC(=O)OC2=O)cc1.[F-]

| product | barrier (kcal/mol) | reaction energy (kcal/mol) |
|---|---|---|
| Nc1ccc(C2=CC(=O)OC2([O-])F)cc1 | 14 ± 1 | -3 ± 1 |


C=C[O-].O=C1C=C(CCl)C(=O)O1

| product | barrier (kcal/mol) | reaction energy (kcal/mol) |
|---|---|---|
| C=COC1C(=O)OC([O-])=C1CCl | 4 ± 1 | -6 ± 1 |
| C=COC1(CCl)C=C([O-])OC1=O | 7 ± 1 | -1 ± 1 |
| C=COCC1=CC(=O)OC1=O.[Cl-] | 14 ± 1 | -15 ± 1 |
| C=CO.O=C1OC([O-])=C/C1=C/Cl | 15 ± 1 | +1 ± 1 |
| CC=O.O=C1OC([O-])=C/C1=C/Cl | 22 ± 1 | -9 ± 1 |


C=C[O-].O=C1C=C(C2CO2)C(=O)O1

| product | barrier (kcal/mol) | reaction energy (kcal/mol) |
|---|---|---|
| C=CO[C@]1([O-])OC(=O)C=C1[C@H]1CO1 | 5 ± 1 | -4 ± 1 |
| C=CO[C@H]1C(=O)OC([O-])=C1[C@H]1CO1 | 6 ± 1 | -5 ± 1 |
| C=COCC([O-])C1=CC(=O)OC1=O | 20 ± 1 | -7 ± 1 |
| C=CO.O=C1C=C(/C=C\[O-])C(=O)O1 | 41 ± 2 | -51 ± 1 |


C=C(C)C1=CC(=O)OC1=O.C=[O+]C

| product | barrier (kcal/mol) | reaction energy (kcal/mol) |
|---|---|---|
| C=C(C)C1=C/C(=[O+]/C)OC1=O.C=O | 50 ± 1 | -3 ± 1 |


CC(=O)[O-].N#CCC1=CC(=O)OC1=O

| product | barrier (kcal/mol) | reaction energy (kcal/mol) |
|---|---|---|
| CC(=O)OC1C(=O)OC([O-])=C1CC#N | 5 ± 1 | +2 ± 1 |
| CC(=O)OC1(CC#N)C=C([O-])OC1=O | 6 ± 1 | +5 ± 1 |


O=C1C=C(Br)C(=O)O1.O=N[O-]

| product | barrier (kcal/mol) | reaction energy (kcal/mol) |
|---|---|---|
| O=NOC1([O-])C=C(Br)C(=O)O1 | 1 ± 1 | 0 ± 1 |
| O=NOC1([O-])OC(=O)C=C1Br | 2 ± 1 | +1 ± 1 |
| O=NOC1C(=O)OC([O-])=C1Br | 2 ± 1 | -3 ± 1 |
| O=C1C=C([O-])OC1=O.O=NBr | 5 ± 1 | -30 ± 1 |
| O=NOC(=O)/C=C(/Br)C(=O)[O-] | 7 ± 1 | 0 ± 1 |